Computed reactions and barriers (electronic energies, gas phase; closed-shell steps only; from a machine-learned potential)

C=C1C(C)(F)C(=[CH2:3])[NH:2][CH2:1]1 → C=C1C(C)(F)C(=[NH:2])[CH2:3][CH2:1]1 ([1,3] shift of a group): broken C1–N2; formed C1–C3; reaction energy -0.33 ± 0.03 eV   Ea = 2.59 ± 0.09 eV

C=C1C[NH:1]C(=[CH2:2])C1(C)F → C=C1C[N:1]=C([CH3:2])C1(C)F ([1,3] hydrogen shift): broken N1–H3; formed C2–H3; reaction energy -0.40 ± 0.03 eV   Ea = 2.75 ± 0.03 eV

C=C1C(C)(F)[C:2](=[CH2:1])C[NH:3]1 → C=C1[C@@](C)(F)[C@:2]2([CH3:1])C[N:3]12 (rearrangement): broken N3–H4; formed C1–H4, C2–N3; reaction energy 1.36 ± 0.03 eV   Ea = 3.93 ± 0.03 eV